Calculated reactions, lowest barriers found (gas phase, no zero-point energy; reactants and products apart; closed-shell steps only; ±0.02 eV)

Start: C[SiH2]C(N)=S.FCC1=CCN1
→ C[SiH2][C@](N)(S)[C@H]1CN=C1CF: energy change -0.63 eV   activation energy 0.98 eV  (addition)
→ C[SiH2][C@](N)(S)[C@@H]1CN=C1CF: energy change -0.53 eV   activation energy 1.11 eV  (addition)
→ C[SiH2][C@H](N)S[C@@H]1CN=C1CF: energy change -0.45 eV   activation energy 1.21 eV  (addition)
→ C[SiH2]C(=S)N[C@H]1CN[C@@H]1CF: energy change -1.08 eV   activation energy 2.96 eV  (addition)

* * *

Start: BO.O=CCCBr
→ OBOCCCBr: energy change -2.37 eV   activation energy 0.55 eV  (addition)
→ O=CC(BO)CBr.[H][H]: energy change -0.05 eV   activation energy 1.80 eV
→ O=CCC(Br)BO.[H][H]: energy change -0.03 eV   activation energy 1.94 eV

* * *

Start: CSCCBr.NN
→ CS.NNCCBr: energy change +0.25 eV   activation energy 3.12 eV
→ CNN.SCCBr: energy change +0.17 eV   activation energy 3.15 eV

* * *

Start: C=CNC(O)O
→ CC=N.O=CO: energy change -0.07 eV   activation energy 1.40 eV  (loss of formic acid)
→ C=CNC=O.O: energy change -0.11 eV   activation energy 1.67 eV  (loss of water)
→ C=CN.O=CO: energy change +0.06 eV   activation energy 1.75 eV  (loss of formic acid)
→ C=C/N=C/O.O: energy change +0.37 eV   activation energy 2.39 eV  (loss of water)
→ C=CNC(=O)O.[H][H]: energy change 0.00 eV   activation energy 3.27 eV  (loss of hydrogen)